Loss of hydrogen sulfide, calculated reaction energy and barrier (electronic energies, gas phase; products apart; closed-shell steps only; ±0.6 kcal/mol)

(reaction energy, barrier; kcal/mol)
- C[C@@H]1N[C@@H](S)N1C#CCl → CC1N=CN1C#CCl.S: 14.5, 39.6
- CCC(C)(C)OC(O)(S)Br → CCC(C)(C)OC(=O)Br.S: -8.7, 39.8
- C=CC(N)(S)COCC → C=CC(=N)COCC.S: 15.6, 42.2
- CCC/C=N\CS → C=N/C=C/CC.S: 17.1, 48.7
- C/C(F)=C(\C=S)C(N)S → C=C(F)/C(C=S)=C\N.S: 10.9, 50.5
- SC1(CBr)CCNO1 → BrCC1=CCNO1.S: 22.5, 54.2
- CC(C)(N)/C(CS)=N/O → C=C(N=O)C(C)(C)N.S: 37.5, 54.4
- SC1(CBr)CCNO1 → Br/C=C1/CCNO1.S: 23.8, 60.4
- C[C@@H]1CC(S)=C(S)C[C@@]1(C)S → CC1=CC(S)=C(S)CC1C.S: 17.1, 66.6
- C=COC(Cl)(Cl)[C@@H](Cl)[C@@H](C)S → C=COC(Cl)(Cl)/C(Cl)=C\C.S: 24.4, 75.7
- O=C1OCC1(S)CO → O=C1OC/C1=C\O.S: 18.9, 76.5